Substituent effects on [R]C#C with cyanomethanide (addition), calculated (electronic energies, gas phase; relative to the pair in contact; lowest routes found)

R = methoxy: C#COC.[CH2-]C#N → [CH-]=C(CC#N)OC

R,barrier / kcal/mol,reaction energy / kcal/mol
methoxy,11.4 ± 0.5,-22.2 ± 0.5
4-fluorophenyl,12.0 ± 0.8,-13.2 ± 0.8
vinyl,13.5 ± 0.5,-14.0 ± 0.5
H,13.6 ± 0.3,-9.7 ± 0.3
ethyl,14.5 ± 0.5,-6.4 ± 0.5